Easiest reactions found, calculated (electronic energies, gas phase; products apart; ±2 kJ/mol)

{
  "reactant": "F[C@]12[SiH2][C@H]1[Si@]2(S)Cl",
  "reactions_kj_mol": [
    {
      "product": "FC1=C[SiH2][Si]1(S)Cl",
      "barrier": 127,
      "reaction_energy": -133
    },
    {
      "product": "F[C@H]1[SiH2][C@@H]1[Si](=S)Cl",
      "barrier": 177,
      "reaction_energy": -79
    },
    {
      "product": "F[Si](S)(Cl)C1=C[SiH2]1",
      "barrier": 210,
      "reaction_energy": -270
    },
    {
      "product": "F[SiH2]C1=C[Si]1(S)Cl",
      "barrier": 213,
      "reaction_energy": -255
    },
    {
      "product": "F.S[Si]1(Cl)C2=C1[SiH2]2",
      "barrier": 289,
      "reaction_energy": 82,
      "type": "loss of hydrogen fluoride"
    }
  ]
}